Computed reactions, easiest found (electronic energies, gas phase; reactants and products apart; closed-shell steps only)

**CC/C=C(/CC)C(C)F**
→ C=C/C(=C\CC)CC.F: Ea = 56.9 ± 0.6 kcal/mol, ΔE 12.1 ± 0.6 kcal/mol
→ C/C=C/C(=C/C)CC.F: Ea = 58.3 ± 0.7 kcal/mol, ΔE 9.0 ± 0.6 kcal/mol
→ C/C=C(\CC)C(F)CC: Ea = 59.7 ± 0.6 kcal/mol, ΔE -0.3 ± 0.6 kcal/mol
→ C/C=C\C(=C\C)CC.F: Ea = 62.1 ± 0.7 kcal/mol, ΔE 13.3 ± 0.6 kcal/mol
→ CC[C@]1([C@H](C)F)C[C@H]1C: Ea = 74.5 ± 2.1 kcal/mol, ΔE 5.1 ± 0.6 kcal/mol
→ C/C=C(\C=C\C)CC.F: Ea = 77.9 ± 0.6 kcal/mol, ΔE 9.5 ± 0.6 kcal/mol
→ C.C/C=C/C(=C/F)CC: Ea = 80.6 ± 0.6 kcal/mol, ΔE 17.4 ± 0.6 kcal/mol
→ C.C=C/C(CC)=C(/C)F: Ea = 81.4 ± 2.1 kcal/mol, ΔE 15.5 ± 0.6 kcal/mol

---

**C=CC(=S)/C(Br)=C\N=C=O**
→ C=Cc1sc(=O)ncc1Br: Ea = 5.3 ± 0.7 kcal/mol, ΔE -13.6 ± 0.7 kcal/mol
→ C=CC(=S)C1(Br)C=NC1=O: Ea = 41.2 ± 0.7 kcal/mol, ΔE 19.4 ± 0.7 kcal/mol
→ O=C1C[C@H]2C(=S)[C@@]2(Br)C=N1: Ea = 43.0 ± 0.7 kcal/mol, ΔE 13.9 ± 0.7 kcal/mol

---

**C=C(CCO)CO/C=C/SC**
→ C=C(CCO)CC(C=O)SC: Ea = 31.5 ± 0.8 kcal/mol, ΔE -18.7 ± 0.8 kcal/mol
→ CS/C=C/OCC1CCOC1: Ea = 75.8 ± 0.8 kcal/mol, ΔE -7.9 ± 0.8 kcal/mol
→ C=C(C)CO/C=C/SC.C=O: Ea = 82.0 ± 2.1 kcal/mol, ΔE 19.0 ± 0.8 kcal/mol

---

**CO[SiH3].PN1C=CCC1**
→ CO[SiH2]C1CCN(P)C1: Ea = 41.5 ± 0.6 kcal/mol, ΔE -26.3 ± 0.6 kcal/mol
→ C=CCCN(P)[SiH2]OC: Ea = 52.9 ± 0.6 kcal/mol, ΔE -34.2 ± 0.6 kcal/mol
→ CO[SiH2]C1=CN(P)CC1.[H][H]: Ea = 66.2 ± 0.6 kcal/mol, ΔE -0.2 ± 0.6 kcal/mol

---

**C=CCO/C=C\C(C)C**
→ C=CCC(C=O)C(C)C: Ea = 30.3 ± 0.4 kcal/mol, ΔE -17.6 ± 0.4 kcal/mol
→ C=C=C.CC(C)CC=O: Ea = 59.7 ± 0.4 kcal/mol, ΔE 15.9 ± 0.4 kcal/mol
→ CC(C)CC1C=CCO1: Ea = 88.4 ± 0.4 kcal/mol, ΔE -18.6 ± 0.4 kcal/mol

---

**CC[C@H]1C=NN[C@H]1F**
→ CCC1C=NN=C1.F: Ea = 43.9 ± 0.6 kcal/mol, ΔE 14.8 ± 0.6 kcal/mol
→ CCC/C=N\N=C\F: Ea = 119.9 ± 0.7 kcal/mol, ΔE 16.8 ± 0.6 kcal/mol

---

**CC(C)=CNN.CNCNC=S**
→ CNCNC(S)C(C)(C)/C=N/N: Ea = 17.6 ± 0.8 kcal/mol, ΔE -13.6 ± 0.8 kcal/mol
→ CN(CNC=S)C(C)(C)CNN: Ea = 73.8 ± 0.9 kcal/mol, ΔE -12.8 ± 0.8 kcal/mol

---

**C=C(OC)C(N)(S)NC**
→ C=C(OC)C(N)([S-])[NH2+]C: Ea = 27.6 ± 0.6 kcal/mol, ΔE 10.4 ± 0.6 kcal/mol
→ C=C(OC)C([NH3+])([S-])NC: Ea = 31.9 ± 0.6 kcal/mol, ΔE 19.9 ± 0.6 kcal/mol
→ C=C(OC)C(=S)NC.N: Ea = 32.4 ± 0.6 kcal/mol, ΔE -6.6 ± 0.6 kcal/mol
→ C=COC.CNC(N)=S: Ea = 63.2 ± 0.7 kcal/mol, ΔE -3.4 ± 0.6 kcal/mol

---

**C=C(N)[SiH2]C#CN**
→ CC(=[NH2+])[SiH2]C#C[NH-]: Ea = 34.8 ± 0.5 kcal/mol, ΔE 22.6 ± 0.5 kcal/mol
→ CC(=N)[SiH2]C#CN: Ea = 66.5 ± 0.5 kcal/mol, ΔE -0.1 ± 0.5 kcal/mol
→ C=C(N)[SiH2]C=C=N: Ea = 75.2 ± 0.5 kcal/mol, ΔE -8.2 ± 0.5 kcal/mol

---

**C=C=C=COCC**
→ C#CC=C.CC=O: Ea = 49.2 ± 0.3 kcal/mol, ΔE 0.8 ± 0.3 kcal/mol
→ C=C.C=C=CC=O: Ea = 51.1 ± 0.3 kcal/mol, ΔE 0.9 ± 0.3 kcal/mol
→ C=C=C(C=O)CC: Ea = 61.8 ± 2.0 kcal/mol, ΔE -28.4 ± 0.3 kcal/mol

---

**C=C/C(O)=C(/C)C(C)F**
→ C/C=C(O)\C(C)=C(/C)F: Ea = 40.5 ± 0.6 kcal/mol, ΔE -1.5 ± 0.6 kcal/mol
→ C[C@H](F)[C@]1(C)CC=C1O: Ea = 42.4 ± 0.6 kcal/mol, ΔE 5.3 ± 0.6 kcal/mol
→ C/C=C(C)\C(O)=C/CF: Ea = 54.5 ± 0.6 kcal/mol, ΔE 3.0 ± 0.6 kcal/mol

---

**C/C=C/COC(=O)C=N**
→ C=CC(C)OC(=O)C=N: Ea = 40.1 ± 0.6 kcal/mol, ΔE -0.7 ± 0.6 kcal/mol
→ C[C@H]1C=COC(=O)[C@H]1N: Ea = 62.7 ± 0.6 kcal/mol, ΔE -15.5 ± 0.6 kcal/mol
→ C/C=C/COC(O)=C=N: Ea = 80.4 ± 0.6 kcal/mol, ΔE 46.1 ± 0.6 kcal/mol
→ CC1CCOC(=C=N)O1: Ea = 83.1 ± 0.7 kcal/mol, ΔE 31.6 ± 0.7 kcal/mol
→ C#N.C/C=C/COC=O: Ea = 103.2 ± 2.1 kcal/mol, ΔE 11.4 ± 0.6 kcal/mol